Computed reactant, transition state and product (gas phase, electronic energies; ±0.5 kcal/mol)

CC(O)C(=O)C=O → CC=O.O=C=CO (loss of acetaldehyde)

13
reactant, positions in Å
C -0.13 1.13 1.07
C 0.60 -0.12 0.59
O 1.67 0.17 -0.28
C -0.38 -1.08 -0.06
O -0.92 -1.99 0.52
C -0.77 -0.84 -1.52
O -0.50 0.17 -2.12
H 0.58 1.79 1.56
H -0.92 0.87 1.77
H -0.57 1.66 0.22
H 1.03 -0.65 1.44
H 1.31 0.67 -1.02
H -1.37 -1.66 -1.96

13
transition state, 50.2 kcal/mol above the reactant
C -0.39 1.11 1.07
C 0.66 0.18 0.54
O 1.47 0.60 -0.37
C -0.29 -1.58 -0.25
O -0.21 -2.52 0.44
C -0.60 -0.79 -1.33
O 0.32 -0.39 -2.14
H 0.09 1.80 1.77
H -1.17 0.58 1.61
H -0.83 1.70 0.27
H 1.05 -0.56 1.24
H 1.07 0.25 -1.40
H -1.56 -0.27 -1.25

13
product, +27.1 kcal/mol relative to the reactant
C 0.17 0.73 1.50
C 1.42 0.10 0.97
O 1.67 -0.03 -0.20
C -1.21 -1.26 -0.86
O -1.18 -2.08 -0.03
C -1.24 -0.27 -1.74
O -0.12 0.25 -2.35
H 0.41 1.40 2.32
H -0.46 -0.07 1.91
H -0.37 1.24 0.71
H 2.13 -0.28 1.72
H 0.60 0.26 -1.70
H -2.20 0.12 -2.04

Changing bonds at start, saddle and product (Å; atoms numbered as listed): C2–C4 1.52, 2.15, 3.48; O3–H12 0.96, 1.16, 1.87; O7–H12 2.18, 1.24, 0.97


O=C1[C@]2(F)C[C@]12F → C=C(F)C(F)=C=O

9
reactant, positions in Å
O -2.47 0.03 0.29
C -1.29 -0.09 0.06
C -0.08 -0.63 0.63
F 0.21 -0.73 1.92
C 0.94 -0.39 -0.43
C -0.19 0.57 -0.61
F -0.04 1.87 -0.77
H 1.11 -1.14 -1.18
H 1.85 0.08 -0.07

9
transition state, 41.8 kcal/mol above the reactant
O -2.47 -0.46 -0.08
C -1.37 0.01 -0.04
C 0.09 -0.28 0.62
F 0.34 -0.42 1.94
C 1.01 -0.67 -0.36
C -0.40 0.96 -0.03
F 0.14 1.97 -0.70
H 0.64 -1.05 -1.29
H 2.07 -0.49 -0.23

9
product, -20.8 kcal/mol relative to the reactant
O -2.65 -0.40 -0.69
C -1.69 0.17 -0.36
C 0.59 0.07 0.42
F 1.10 0.49 1.59
C 1.14 -0.96 -0.22
C -0.59 0.80 0.01
F -0.57 2.15 0.03
H 0.77 -1.23 -1.20
H 1.93 -1.53 0.24

Changing bonds at start, saddle and product (Å; atoms numbered as listed): C2–C3 1.45, 1.63, 2.42; C5–C6 1.49, 2.18, 2.48


C=C=C1OC(=S)N[C@@H]1[C@@H](N)O → C=C=C1OC(=S)NC1C=O.N (loss of ammonia)

19
reactant, positions in Å
C 2.37 -0.15 -2.36
C 1.21 -0.20 -1.77
C 0.07 -0.25 -1.14
O -1.14 0.02 -1.79
C -2.17 -0.26 -0.96
S -3.74 -0.11 -1.38
N -1.66 -0.68 0.22
C -0.23 -0.56 0.31
C 0.20 0.55 1.27
N -0.28 0.41 2.62
O 1.61 0.51 1.27
H 2.95 0.76 -2.39
H 2.78 -1.03 -2.84
H -2.28 -0.89 0.98
H 0.25 -1.49 0.63
H -0.18 1.51 0.89
H -1.24 0.69 2.72
H -0.16 -0.53 2.97
H 1.90 1.08 1.98

19
transition state, 42.6 kcal/mol above the reactant
C 2.38 -0.20 -2.44
C 1.22 -0.25 -1.84
C 0.09 -0.30 -1.20
O -1.14 -0.09 -1.84
C -2.15 -0.37 -0.98
S -3.73 -0.27 -1.36
N -1.61 -0.74 0.21
C -0.17 -0.54 0.27
C 0.25 0.68 1.09
N -0.07 0.45 2.60
O 1.57 0.84 1.24
H 2.93 0.73 -2.49
H 2.82 -1.08 -2.89
H -2.21 -0.92 0.98
H 0.36 -1.42 0.64
H -0.34 1.55 0.77
H -0.65 1.15 3.04
H -0.37 -0.48 2.87
H 1.09 0.63 2.54

19
product, +2.3 kcal/mol relative to the reactant
C 2.12 0.09 -3.35
C 1.24 0.02 -2.39
C 0.41 -0.07 -1.38
O -0.97 -0.05 -1.54
C -1.56 -0.13 -0.32
S -3.18 -0.16 -0.13
N -0.60 -0.19 0.63
C 0.73 -0.19 0.09
C 1.53 1.03 0.56
N -1.89 -0.64 3.15
O 2.66 0.97 0.93
H 2.50 1.04 -3.70
H 2.48 -0.81 -3.84
H -0.86 -0.34 1.61
H 1.30 -1.09 0.33
H 0.97 1.98 0.51
H -2.74 -0.51 2.60
H -1.93 -1.58 3.53
H -1.93 -0.00 3.93

Bond lengths, start to saddle to product (Å; atoms in order): C9–N10 1.44, 1.56, 4.60; O11–H19 0.96, 1.41, 5.57; N10–H19 2.37, 1.18, 1.01